Retro-[3+2] cycloaddition, calculated barrier and reaction energy (gas phase, electronic energies; products apart; closed-shell steps only; machine-learned potential)

barrier, reaction energy in kcal/mol
C/C=C(\C)C(=O)N1OCCS1>>C=O.C=[S+]/N=C([O-])/C(C)=C/C  26.7 ± 0.8  +7.3 ± 0.8
NC1(P)ONCN1O>>C=[NH+][O-].N/C(P)=N\O  36.4 ± 0.6  +15.5 ± 0.6
C1N=NCS1>>C=S.C=[N+]=[N-]  38.2 ± 0.4  +39.1 ± 0.3
NC1(P)ONCN1O>>C=[NH+][O-].N/C(P)=N/O  58.2 ± 0.6  +18.5 ± 0.6